Loss of ketene, calculated reaction energy and barrier (gas phase, electronic energies; products apart; closed-shell steps only; machine-learned potential, ±0.6 kcal/mol)

(reaction energy, barrier; kcal/mol)
- C#COC(CN)CC=O → C=C=O.NC/C=C\C=O: -15.9, 30.9
- C=C(O)CC(=O)OCC → C=C(O)OCC.C=C=O: 42.5, 49.9
- C=NC(C)C(=C)O → C/C=N\C.C=C=O: 18.5, 55.5
- C#COC(CN)CC=O → C=C=O.NC/C=C/C=O: -18.7, 31.2
- C#COC(CN)CC=O → C=C=O.N/C=C\CC=O: -22.9, 34.4
- C=CC(N)(N)C(C)=O → C=C=O.CC=C(N)N: 20.5, 64.7